Calculated reactions and barriers (electronic energies, gas phase; products apart)

CC(/C(=N\[NH2:2])ON)=[CH2:1]>>CC(=C(N=[NH:2])ON)[CH3:1]
broken N2–H3; formed C1–H3
activation energy 35 ± 1 kcal/mol, ΔE 6 ± 1 kcal/mol

C/C(=C/[SiH3:3])C(F)[CH:2]=[CH2:1]>>CC1=C[SiH2:3][C@H:2]([CH3:1])[C@H]1F
broken Si3–H4; formed C1–H4, C2–Si3
activation energy 54 ± 1 kcal/mol, ΔE -28 ± 1 kcal/mol

FC(/C([CH3:3])=[CH:4]\[SiH3])[CH:2]=[CH2:1]>>F[C@H]1C(=[CH2:3])[C@H:4]([SiH3])[CH2:1][CH2:2]1
broken C3–H5; formed C1–C4, C2–H5
activation energy 68 ± 2 kcal/mol, ΔE -16 ± 1 kcal/mol

C/C([CH:3](F)[CH:2]=[CH2:1])=[CH:4]/[SiH3]>>C/C(=[CH:3]\F)[CH2:4][SiH3].[CH:1]#[CH:2]
broken C1–H5, C2–C3; formed C4–H5
activation energy 70 ± 1 kcal/mol, ΔE 39 ± 1 kcal/mol

C=C[CH:1](F)/[C:2](C)=[CH:3]\[SiH3]>>C=C[C@@:1]1(F)[C@@H:2](C)[C@@H:3]1[SiH3]
broken C1–H4; formed C1–C3, C2–H4
activation energy 70 ± 1 kcal/mol, ΔE 6 ± 1 kcal/mol

C/C(=C/[SiH3])[CH:3](F)[CH:2]=[CH2:1]>>C/C(=C/[SiH3])[C:3]1(F)[CH2:1][CH2:2]1
broken C3–H4; formed C1–C3, C2–H4
activation energy 73 ± 2 kcal/mol, ΔE 7 ± 1 kcal/mol

C=[CH:1][CH:2](/C(C)=C\[SiH3])[F:3]>>C=[C:1]=[CH:2]/C(C)=C\[SiH3].[FH:3]
broken C1–H4, C2–F3; formed F3–H4
activation energy 75 ± 1 kcal/mol, ΔE 21 ± 1 kcal/mol

CC1=[C:1]=NCO[CH2:2][S:3]1>>CC([C:1]1=NCO[CH2:2]1)=[S:3]
broken C2–S3; formed C1–C2
activation energy 47 ± 2 kcal/mol, ΔE -32 ± 1 kcal/mol

C[C:1]1=C=NCO[CH2:2][S:3]1>>C[C:1]1([S-:3])C#[N+]CO[CH2:2]1
broken C2–S3; formed C1–C2
activation energy 48 ± 1 kcal/mol, ΔE 26 ± 1 kcal/mol

CC1=[C:1]=N[CH2:2][O:3][CH2:4][S:5]1>>CC1=[C:1](N=[CH2:2])[S:5]1.[O:3]=[CH2:4]
broken C2–O3, C4–S5; formed C1–S5
activation energy 48 ± 1 kcal/mol, ΔE 31 ± 1 kcal/mol

CC1=[C:1]=N[CH2:2][O:3][CH2:4]S1>>C/C(S[CH:4]=[O:3])=[CH:1]\N=[CH2:2]
broken C2–O3, C4–H5; formed C1–H5
activation energy 54 ± 1 kcal/mol, ΔE -26 ± 1 kcal/mol

COC1=C([CH3:1])[CH:2]1[F:3]>>COC1=[CH:2]C1=[CH2:1].[FH:3]
broken C1–H4, C2–F3; formed F3–H4
activation energy 45 ± 1 kcal/mol, ΔE 23 ± 1 kcal/mol

COC1=[C:1]([CH3:2])[CH:3]1F>>COC(=[C:1]=[CH2:2])[CH2:3]F
broken C1–C3, C2–H4; formed C3–H4
activation energy 69 ± 1 kcal/mol, ΔE -4 ± 1 kcal/mol

C[C:2]1=C(O[CH3:1])C1F>>C[C@H:2]1[C-]([O+]=[CH2:1])[C@H]1F
broken C1–H3; formed C2–H3
activation energy 72 ± 1 kcal/mol, ΔE 46 ± 1 kcal/mol

CC1=C([O:2][CH3:1])[CH:3]1[F:4]>>CC1=[CH:3]C1=[O:2].[CH3:1][F:4]
broken C1–O2, C3–F4; formed C1–F4
activation energy 73 ± 1 kcal/mol, ΔE 3 ± 1 kcal/mol